[1,5] shift of a group: 6 computed examples (electronic energies, gas phase; closed-shell steps only; ±0.7 kcal/mol)

reaction energy, barrier in kcal/mol
C=C/C=C(/N)OC1(F)C=C1 → NC(=O)/C=C\CC1(F)C=C1: -27.9, 51.2
CCC(=O)C(=C=CC=O)C#N → C#C/C(C#N)=C(/CC)OC=O: 5.5, 45.1
CC1=NC=C2CC21O → CC1=C2CC2(O)C=N1: 0.7, 69.3
CC(=O)/N=C(/F)NS → C/C(=N/C(=N)F)OS: 19.8, 51.7
CC1=C(/C=C(/C)F)C1Cl → CC1=CC/1=C\C(C)(F)Cl: 9.7, 31.2
CCN1C=CC=C(SC)C1 → CCC1(SC)C=CC=NC1: -3.1, 54.0